Easiest reactions found, calculated (electronic energies, gas phase; reactants and products apart; closed-shell steps only)

product, barrier, reaction energy (kcal/mol)

Start: CCCN(N)C(C)=O
C/C(O)=N\N.C=CC	62 ± 1	30 ± 1
C=C(O)N(N)CCC	66 ± 1	24 ± 1
CC/C=N/C(C)=O.N	71 ± 1	-2 ± 1
CC/C=N\C(C)=O.N	73 ± 1	-1 ± 1
C=C([O-])[NH+](N)CCC	75 ± 1	38 ± 1
Start: BCC(C)(CC)CC
CBC(C)(CC)CC	55 ± 1	-9 ± 1
BC(C)C(C)(C)CC	72 ± 1	1 ± 1
BC.C=C(CC)CC	93 ± 2	20 ± 1
Start: C=C=C(F)OC
C=C[C-](F)[O+]=C	45 ± 1	24 ± 2
C=C(C)C(=O)F	56 ± 2	-55 ± 1
C=O.CC#CF	58 ± 1	25 ± 1
COC#CCF	66 ± 1	10 ± 1
COCC#CF	73 ± 1	20 ± 1
Start: C#C[C@H]1CN=C[C@](C)(N)N1
C#CC(N)C/N=C\C(C)=N	56 ± 1	14 ± 1
C#CC1CN=CC(C)=N1.N	57 ± 1	10 ± 1
C=C1[C@@H]2N[C@@](C)(N)C=N[C@H]12	76 ± 2	6 ± 1
C.C#CC1CN=CC(N)=N1	94 ± 1	6 ± 1
Start: CC(=O)CCS(C)=O
C=CC(C)=O.CSO	30 ± 1	20 ± 1
[CH2-][S+]1CCC(C)(O)O1	42 ± 1	21 ± 1
C=C(O)CCS(C)=O	46 ± 1	9 ± 1
C[S+]1[CH-]CC(C)(O)O1	51 ± 1	34 ± 1
[CH2-][S+](O)CCC(C)=O	51 ± 1	29 ± 1
C=C([O-])CC[S+](C)O	53 ± 1	52 ± 1
CC(=O)C[CH-][S+](C)O	54 ± 1	27 ± 1
C=CC(C)=O.C[SH]=O	58 ± 1	33 ± 1
C/C(O)=C\CS(C)=O	68 ± 1	11 ± 1
Start: CC(O)/C(N)=N\C(C)(C)CO
CC(O)C(=N)NC(C)(C)CO	46 ± 1	-6 ± 1
Start: NC1=[NH+][C-]=C(C(=O)F)C1
C=C(N)NC#CC(=O)F	36 ± 1	3 ± 1
NC1=NC=C(C(=O)F)C1	44 ± 1	-50 ± 1
N=C=C(C[C]N)C(=O)F	45 ± 1	17 ± 1
N=C1CC(C(=O)F)=[C-][NH2+]1	67 ± 1	18 ± 1
N[C]NC1=C(C(=O)F)C1	74 ± 1	28 ± 1
CC(=N)NC#CC(=O)F	90 ± 1	-6 ± 1
Start: C/C=C\C/C(C/N=C/C)=N/C
C=NC1(C/C=C\C)CN1CC	47 ± 1	18 ± 1
C=N[C@]1(C/N=C/C)C[C@@H]1CC	56 ± 1	8 ± 1
CCN1C/C(=N\C)C=CC1C	59 ± 1	-11 ± 1
C/C=C\C=C(/C/N=C/C)NC	62 ± 1	-3 ± 1
C/C=C\C/C([CH-]/[NH+]=C/C)=N/C	72 ± 1	21 ± 1
Start: N#COC(C=O)(CNO)ON
N#CO[C@]1(ON)CNO[C@H]1O	38 ± 1	-10 ± 1
C=NO.N#CO/C(=C/O)ON	47 ± 1	26 ± 1
N#COC(C=O)(C[NH2+][O-])ON	53 ± 1	19 ± 1
N#COC(C=N)(C=O)ON.O	57 ± 1	-19 ± 1
N=C1NOC(C=O)(CNO)O1	62 ± 1	-18 ± 1
Start: O=C(Cl)N=C=C=C=CS
O=C(Cl)/N=C\C#CC=S	43 ± 1	-14 ± 1
S/C=C1/C#CN=C(Cl)O1	45 ± 1	35 ± 1
O=C(Cl)[N+]#CC#CC[S-]	46 ± 1	37 ± 2
O=C(Cl)C1=NC1=C=CS	49 ± 2	23 ± 1
O=C(Cl)N=C=C=CC=S	50 ± 2	-9 ± 1
Start: CCN1CC1(NC)N(O)S
CCN1CC1(N=S)NC.O	35 ± 1	-9 ± 2
CCNC/C(=N\C)N(O)S	51 ± 1	-14 ± 1
Start: CN=[N+]=[N-].[CH2-][S+](C)C
C=N/N=N/C.CSC	8 ± 1	-36 ± 1
C=NC.CSC.N#N	25 ± 1	-97 ± 1
CS(C)(C)CN=[N+]=[N-]	37 ± 1	13 ± 1